Calculated reactions, lowest barriers found (gas phase, electronic energies; machine-learned potential, ±0.5 kcal/mol)

**N#C/N=C\S**
* N=C=NC=S, barrier 26 kcal/mol   ΔE 9 kcal/mol  ([1,5] hydrogen shift)